Calculated barriers (electronic energies, gas phase; relative to separate molecules)

Reactions of C/C(Cl)=C\OS.CC1C=NSC1
- C[C@@H]1C[S+]=N[C@H]1[C@@](C)(Cl)C=O.[SH-]: barrier 149 ± 9 kJ/mol
- CC1=CN([C@@H](OS)[C@H](C)Cl)SC1: barrier 155 ± 4 kJ/mol  (addition)
- C=C(Cl)[C@@H](OS)N1C[C@@H](C)CS1: barrier 171 ± 4 kJ/mol  (addition)

Reactions of C=C=C(O)F
- C=CC(=O)F: barrier 171 ± 1 kJ/mol  ([1,3] hydrogen shift)
- C=C=C=O.F: barrier 198 ± 2 kJ/mol  (loss of hydrogen fluoride)
- C#CC(=O)F.[H][H]: barrier 261 ± 1 kJ/mol  (loss of hydrogen)
- OC#CCF: barrier 281 ± 1 kJ/mol  ([1,3] shift of a group)
- C#CC(O)F: barrier 344 ± 2 kJ/mol  ([1,3] hydrogen shift)

Reactions of NC1=CCC=N1.O=C=NC1=C2CN2O1
- NC1=CC[C@@H]2N1C(=O)N=C1ON3C[C@]123: barrier -8 ± 4 kJ/mol  ([4+2] cycloaddition)
- NC1=[N+]=CCC1/C([O-])=N\C1=C2CN2O1: barrier 3 ± 4 kJ/mol  (addition)
- N[C@@]1([C@@]2(N=C=O)ON3C[C@@H]32)C=CC=N1: barrier 31 ± 4 kJ/mol  (addition)